Loss of acetylene: 7 computed examples (gas phase, electronic energies; products apart, ions in contact; closed-shell steps only)

barrier, reaction energy in eV
C=COC#CC(C)C → C#C.CC(C)C=C=O: 2.02 ± 0.01, +0.07 ± 0.02
C#C[C@@]1(C)N=CCC[C@H]1N → C#C.CC1=NC=CCC1N: 2.41 ± 0.03, +0.98 ± 0.03
C#C[C@@](C)(N)[C@H](O)[C@@H](C)CC → C#C.CC[C@H](C)[C@@H](O)C(C)=N: 2.50 ± 0.03, +0.70 ± 0.03
C=CC(C)/C(C)=N/C → C#C.C/C=C(\C)NC: 2.93 ± 0.02, +1.82 ± 0.02
C=CC(Br)C#CCCl → C#C.ClCC=C=CBr: 3.08 ± 0.02, +1.68 ± 0.02
C#CCCOP(=O)([O-])OC → C#C.C=COP(=O)([O-])OC: 3.36 ± 0.03, +0.65 ± 0.03
C=CB(CC)CC → C#C.CCBCC: 3.40 ± 0.02, +2.14 ± 0.02